Isomers by computed energy, kJ/mol (gas phase, no zero-point energy; best shapes found; ±2 kJ/mol)

CC(C)SC(N)=O < CC(C)OC(N)=S < CC(C)OC(=N)S < C[C@@H]1C[C@@](N)(S)O1
0, 40, 93, 150